Lowest calculated barriers found (gas phase, no zero-point energy; closed-shell steps only; ±1.1 kcal/mol)

C#CC(c1ccccc1)c1ccc(F)cc1
* Fc1ccc(C2(c3ccccc3)C=C2)cc1, ΔE 15.5 kcal/mol   barrier 66.2 kcal/mol